Loss of ammonia, calculated (gas phase, electronic energies; products apart; closed-shell steps only; from a machine-learned potential, ±3 kJ/mol)

reaction energy, barrier in kJ/mol
CC(N)N=O | C=CN=O.N | +82 | 303
CN/C=C1/CNC(C)(N)C1 | C=C1C/C(=C\NC)CN1.N | +66 | 283
CC(C)NC(C)N | C/C=N/C(C)C.N | +38 | 244
N[C@H]1CC[C@@H](F)O1 | FC1CC=CO1.N | +94 | 308
NCNC(CN)=C([SiH3])[SiH3] | C=NC(CN)=C([SiH3])[SiH3].N | +78 | 195
NC/C=C1/CCSC1 | C=CC1=CCSC1.N | +34 | 309
CC(N)C(=C=O)CCN | C=CC(=C=O)C(C)N.N | +45 | 259
C#C/C(=C/C)C(C)CN | C#C/C(=C/C)C(=C)C.N | +55 | 315
CC1=CC(N)CC1 | CC1=CC=CC1.N | +47 | 294
CC(C)(N)N1OBOC1O | C=C(C)N1OBOC1O.N | +92 | 329
NC(=O)CBc1ccco1 | N.O=C=CBc1ccco1 | +88 | 255
C[C@H](N)C[C@@H](N)F | C=CCC(N)F.N | +72 | 309
C=C(CC)CN(C)N | C=C(/C=N/C)CC.N | -65 | 290
CC(F)(C#CN)CCN | C=CC(C)(F)C#CN.N | +68 | 280
CC(N)(N)C(N)SCN | C=C(N)C(N)SCN.N | +62 | 291